Computed reactions, easiest found (electronic energies, gas phase; products apart; machine-learned potential, ±0.02 eV)

Reactions of CNCC1=COC1
1. C=C(C=O)CNC; Ea = 1.22 eV   ΔE -1.25 eV  (ring opening)
2. C[NH+]1CC(=C[O-])C1; Ea = 1.70 eV   ΔE +0.90 eV  ([1,5] shift of a group)
3. C=C1COC1.C=N; Ea = 2.43 eV   ΔE +0.67 eV
4. CNCC1C=[O+][CH-]1; Ea = 2.86 eV   ΔE +2.03 eV  ([1,2] hydrogen shift)
5. C#CCNC.C=O; Ea = 3.47 eV   ΔE +0.81 eV  (retro-[2+2] cycloaddition)